Lowest calculated barriers found (electronic energies, gas phase; products apart; machine-learned potential)

reaction, barrier, reaction energy (kcal/mol)
O=CCC1=NCCCN1 >> O=CC=C1NCCCN1  46 ± 1  -7 ± 1
O=CCC1=NCCCN1 >> OC1CC2=NCCCN21  55 ± 1  12 ± 1
O=CCC1=NCCCN1 >> C1=NCCCN=1.C=CO  62 ± 1  70 ± 1
O=CCC1=NCCCN1 >> O[C@H]1C[C@]12N=CCCN2  70 ± 1  26 ± 1
O=CCC1=NCCCN1 >> C=C1N=CCCN1.C=O  75 ± 1  36 ± 1
O=CCC1=NCCCN1 >> O=CCC1=NC[CH-]C[NH2+]1  87 ± 1  82 ± 1
O=CCC1=NCCCN1 >> C=CCNC(=N)CC=O  88 ± 1  16 ± 1
O=CCC1=NCCCN1 >> C1=NCCCN=1.CC=O  103 ± 1  60 ± 1
O=CCC1=NCCCN1 >> C=N/C(CC=O)=N\CC  109 ± 1  24 ± 1
C/C(F)=C(\C#N)C(O)C(=O)Cl >> C/C(F)=C(\C#N)C=O.Cl.[C-]#[O+]  40 ± 1  17 ± 1
C/C(F)=C(\C#N)C(O)C(=O)Cl >> C/C(F)=C(\C#N)C(=O)C=O.Cl  58 ± 1  21 ± 1
C/C(F)=C(\C#N)C(O)C(=O)Cl >> CC(F)=C=C=N.O=CC(=O)Cl  60 ± 1  59 ± 1
C/C(F)=C(\C#N)C(O)C(=O)Cl >> C=C(F)C(=C=N)C(O)C(=O)Cl  71 ± 1  27 ± 1
C/C(F)=C(\C#N)C(O)C(=O)Cl >> C/C(F)=C(C#N)/C(O)=C(\O)Cl  77 ± 1  16 ± 1
C/C(F)=C(\C#N)C(O)C(=O)Cl >> N#C[C@]1([C@H](O)C(=O)Cl)C[C@@H]1F  78 ± 2  16 ± 1
C=NSC(=O)C(=O)O >> C#N.O=C(O)C(O)=S  45 ± 1  0 ± 1
C=C(C)C(C)ON=S >> C/C=C(/C)CSN=O  29 ± 1  -11 ± 1
C=C(C)C(C)ON=S >> C=C(C)C(C)=O.N=S  39 ± 1  -12 ± 2
C=C(C)C(C)ON=S >> C=C(C)C(C)OS#N  40 ± 2  -22 ± 1